Calculated start, saddle point and product (electronic energies, gas phase; machine-learned potential, ±0.019 eV)

CN=C=C(O)C(N)O → CN=C=C(O)C=O.N (loss of ammonia)

Start (Å)
C -1.43 -2.30 -1.17
N -1.06 -0.95 -1.61
C -0.68 -0.12 -0.79
C -0.27 0.88 -0.04
O -1.11 1.82 0.53
C 1.17 1.09 0.33
N 1.29 1.08 1.77
O 1.99 0.09 -0.22
H -0.78 -3.00 -1.68
H -2.45 -2.49 -1.49
H -1.35 -2.42 -0.09
H -1.97 1.79 0.09
H 1.51 2.03 -0.12
H 0.48 1.51 2.20
H 2.11 1.58 2.07
H 1.94 -0.65 0.39

Saddle point (Å), 1.71 eV above the start
C -1.61 -2.23 -1.17
N -1.20 -0.90 -1.62
C -0.74 -0.09 -0.83
C -0.23 0.91 -0.13
O -0.99 1.90 0.48
C 1.24 1.00 0.12
N 1.48 0.83 1.65
O 1.97 -0.05 -0.27
H -0.98 -2.96 -1.68
H -2.64 -2.39 -1.47
H -1.51 -2.35 -0.09
H -1.77 2.08 -0.05
H 1.60 2.00 -0.16
H 0.65 0.68 2.21
H 2.08 1.54 2.07
H 2.03 -0.08 1.12

Product (Å), +0.15 eV from the start
C -1.35 -2.56 -0.96
N -1.31 -1.23 -1.55
C -0.79 -0.26 -1.05
C -0.21 0.86 -0.61
O -0.89 1.73 0.23
C 1.20 1.12 -0.93
N 1.36 1.12 2.30
O 1.88 0.40 -1.62
H -0.86 -3.24 -1.65
H -2.39 -2.86 -0.86
H -0.85 -2.60 0.01
H -1.30 2.41 -0.30
H 1.59 2.05 -0.48
H 0.42 1.44 2.08
H 1.56 1.41 3.25
H 1.34 0.11 2.30

Bond lengths, start to saddle to product (Å; atoms in order): C6–N7 1.45, 1.56, 3.24; O8–H16 0.96, 1.40, 3.97; N7–H16 2.31, 1.19, 1.01


CCCC#CCCO → C=C=CCCC.C=O (loss of formaldehyde)

Start (Å)
C 1.88 -0.86 -1.61
C 0.96 0.21 -2.17
C 0.81 1.41 -1.24
C 0.22 1.06 0.05
C -0.25 0.74 1.12
C -0.86 0.28 2.37
C -2.19 -0.41 2.09
O -2.04 -1.51 1.21
H 2.88 -0.46 -1.43
H 1.97 -1.70 -2.29
H 1.50 -1.24 -0.66
H 1.34 0.56 -3.13
H -0.03 -0.21 -2.36
H 0.20 2.18 -1.71
H 1.79 1.86 -1.06
H -0.19 -0.42 2.87
H -1.02 1.13 3.04
H -2.90 0.31 1.69
H -2.60 -0.81 3.02
H -1.61 -1.18 0.42

Saddle point (Å), 2.11 eV above the start
C 1.66 -1.24 -1.41
C 0.82 -0.18 -2.11
C 0.66 1.09 -1.28
C -0.04 0.83 0.00
C -0.09 1.11 1.24
C -0.65 0.93 2.46
C -2.06 -0.41 1.84
O -1.97 -0.73 0.61
H 2.66 -0.86 -1.17
H 1.78 -2.13 -2.03
H 1.19 -1.54 -0.47
H 1.28 0.08 -3.07
H -0.16 -0.59 -2.34
H 0.09 1.82 -1.85
H 1.64 1.53 -1.08
H -0.09 0.37 3.20
H -1.26 1.73 2.87
H -2.88 0.24 2.14
H -1.74 -1.14 2.59
H -0.99 0.02 0.06

Product (Å), +0.88 eV from the start
C 1.84 -1.07 -1.29
C 1.03 -0.07 -2.10
C 0.53 1.11 -1.27
C -0.42 0.67 -0.18
C -0.24 0.90 1.09
C -0.06 1.13 2.37
C -2.73 -0.87 1.94
O -2.91 -1.34 0.84
H 2.70 -0.58 -0.83
H 2.21 -1.88 -1.92
H 1.24 -1.50 -0.49
H 1.64 0.32 -2.92
H 0.17 -0.58 -2.56
H 0.01 1.81 -1.92
H 1.37 1.63 -0.82
H 0.50 0.43 2.98
H -0.44 2.02 2.84
H -3.19 0.08 2.24
H -2.10 -1.37 2.68
H -1.30 0.10 -0.48

Changing bonds at start, saddle and product (Å; atoms numbered as listed): C6–C7 1.53, 2.04, 3.37; O8–H20 0.96, 1.35, 2.53; C4–H20 2.91, 1.26, 1.09